Addition, calculated (electronic energies, gas phase; relative to separate molecules; closed-shell steps only; from a machine-learned potential, ±0.7 kcal/mol)

barrier, reaction energy in kcal/mol
C=COC.NC(=O)C1CO1 → CO[C@@H](C)OC(=N)[C@H]1CO1: 35, -7
C=C(C)C1CO1.CCO → CCOC(C)(C)C1CO1: 49, -18
C1=CCC=C1.CC1CO1 → C1=C[C@@H](C[C@@H]2CO2)CC1: 59, -18
C1CC1C1CO1.C=CN(C)C → C[C@@H](N(C)C)[C@@]1(C2CC2)CO1: 64, -22
NN.c1ccc(C2CO2)cc1 → NN[C@@H]1C=CC=C[C@H]1[C@@H]1CO1: 66, 15
C=CC(=C)OC.FC1CO1 → CO/C(C)=C\CC1(F)CO1: 73, -25